Calculated reactions, lowest barriers found (gas phase, electronic energies; products apart; closed-shell steps only; ±0.03 eV)

reaction, reaction energy, barrier (eV)
C/C(=N/C=O)C(C)(F)C(C)C>>C[C@H]1COC=N[C@H](C)[C@@]1(C)F,+0.14,3.12
C/C(=N/C=O)C(C)(F)C(C)C>>C/C(F)=C(\C)N=C=O.CCC,+0.38,3.34
C/C(=N/C=O)C(C)(F)C(C)C>>CC1=N[C@H](O)C[C@]1(F)C(C)C,-0.33,3.40